Calculated reaction path (electronic energies, gas phase; ±3 kJ/mol)

CNC1NCOP(N(C)C)S1 → C/N=C\NCOP(S)N(C)C

Reactant (Å):
C -0.176 -1.937 1.180
N 1.176 -1.714 1.667
C 1.957 -0.728 0.996
N 2.170 -1.018 -0.396
C 1.249 -0.542 -1.377
O 1.272 0.889 -1.562
P 0.578 1.840 -0.445
N -1.010 1.142 -0.444
C -1.687 1.368 -1.722
C -1.848 1.603 0.658
S 1.389 1.068 1.352
H -0.704 -2.553 1.905
H -0.138 -2.489 0.244
H -0.736 -1.009 1.021
H 1.159 -1.488 2.651
H 2.930 -0.707 1.478
H 3.113 -0.773 -0.659
H 0.236 -0.836 -1.121
H 1.531 -0.952 -2.343
H -1.934 2.425 -1.887
H -1.064 1.026 -2.545
H -2.615 0.797 -1.730
H -1.357 1.406 1.608
H -2.791 1.053 0.632
H -2.079 2.674 0.594

Transition state (Å), 89 kJ/mol above it:
C -0.078 -1.859 1.103
N 1.249 -1.369 1.454
C 2.224 -1.317 0.601
N 2.104 -1.406 -0.744
C 1.093 -0.549 -1.372
O 1.367 0.812 -1.126
P 0.576 1.844 -0.054
N -1.008 1.130 -0.228
C -1.570 1.438 -1.544
C -1.980 1.456 0.810
S 1.095 1.432 1.896
H -0.496 -2.318 1.995
H -0.009 -2.605 0.313
H -0.727 -1.044 0.782
H 1.198 -0.291 1.994
H 3.204 -1.077 1.000
H 2.995 -1.338 -1.214
H 0.102 -0.810 -1.022
H 1.168 -0.715 -2.443
H -1.877 2.487 -1.630
H -0.841 1.235 -2.326
H -2.446 0.810 -1.716
H -1.583 1.196 1.786
H -2.891 0.883 0.626
H -2.246 2.520 0.815

Product (Å), at 26 kJ/mol:
C -0.117 -2.324 0.816
N 1.161 -2.019 1.435
C 2.122 -1.543 0.751
N 2.177 -1.169 -0.585
C 1.157 -0.450 -1.282
O 1.347 0.975 -1.226
P 0.606 2.009 -0.211
N -0.958 1.269 -0.164
C -1.621 1.367 -1.467
C -1.861 1.749 0.882
S 1.290 1.585 1.745
H -0.615 -3.075 1.424
H -0.009 -2.714 -0.200
H -0.765 -1.444 0.781
H 0.852 0.319 1.879
H 3.080 -1.437 1.255
H 3.103 -0.903 -0.878
H 0.180 -0.699 -0.888
H 1.212 -0.685 -2.341
H -1.952 2.388 -1.691
H -0.953 1.043 -2.262
H -2.496 0.716 -1.463
H -1.417 1.609 1.861
H -2.785 1.174 0.826
H -2.115 2.810 0.761

Bond lengths, start to saddle to product (Å; atoms in order): N2–H15 1.01, 1.21, 2.40; C3–S11 1.92, 3.24, 3.39; S11–H15 2.88, 1.73, 1.35


CO/N=N\C(C)=C(C)C → COC(C)=C(C)C.N#N (loss of nitrogen)

Reactant (Å):
C -0.493 -3.475 -0.520
O -0.422 -2.073 -0.285
N 0.314 -1.875 0.919
N 0.423 -0.700 1.242
C -0.215 0.355 0.511
C -1.706 0.262 0.333
C 0.552 1.395 0.148
C 0.005 2.563 -0.612
C 2.025 1.439 0.421
H -1.134 -3.958 0.217
H 0.500 -3.918 -0.490
H -0.920 -3.590 -1.512
H -1.971 -0.039 -0.679
H -2.118 -0.480 1.012
H -2.175 1.218 0.555
H 0.535 2.669 -1.561
H -1.055 2.472 -0.830
H 0.168 3.487 -0.054
H 2.309 2.429 0.783
H 2.591 1.261 -0.497
H 2.322 0.694 1.154

Transition state (Å), 172 kJ/mol above it:
C -0.140 -2.733 -0.892
O 0.105 -1.846 0.154
N 0.496 -1.658 2.133
N 0.269 -0.552 2.076
C -0.383 0.251 0.620
C -1.851 0.060 0.600
C 0.429 1.149 0.093
C -0.130 2.243 -0.776
C 1.917 1.123 0.251
H -0.997 -3.387 -0.698
H 0.737 -3.346 -1.122
H -0.365 -2.144 -1.791
H -2.152 -0.389 -0.345
H -2.162 -0.614 1.392
H -2.368 1.011 0.736
H 0.280 2.170 -1.785
H -1.215 2.207 -0.847
H 0.156 3.220 -0.380
H 2.275 2.079 0.635
H 2.394 0.963 -0.717
H 2.243 0.330 0.918

Product (Å), at -283 kJ/mol:
C -0.155 -2.531 -0.511
O 0.258 -1.391 0.221
N 1.073 -0.692 3.218
N 0.831 0.368 3.062
C -0.403 -0.217 -0.089
C -1.898 -0.320 -0.096
C 0.332 0.892 -0.262
C -0.250 2.258 -0.475
C 1.831 0.858 -0.221
H -1.165 -2.842 -0.245
H 0.539 -3.327 -0.255
H -0.108 -2.345 -1.587
H -2.258 -0.888 -0.954
H -2.234 -0.837 0.804
H -2.369 0.656 -0.126
H 0.127 2.683 -1.407
H -1.335 2.273 -0.518
H 0.066 2.928 0.327
H 2.200 1.443 0.626
H 2.240 1.317 -1.123
H 2.214 -0.152 -0.134

Bond lengths, start to saddle to product (Å; atoms in order): O2–N3 1.43, 2.03, 3.18; N4–C5 1.43, 1.79, 3.43; O2–C5 2.56, 2.20, 1.38